Easiest reactions found, calculated (gas phase, no zero-point energy; products apart; closed-shell steps only; from a machine-learned potential)

reactant: C=CN(C=C)C(C)CC
product: C/C=C\C.C=C/N=C/C
barrier: 55.1 ± 0.6 kcal/mol
reaction energy: 15.3 ± 0.6 kcal/mol

reactant: C=CN(C=C)C(C)CC
product: C=C/N=C/C.C=CCC
barrier: 57.0 ± 0.6 kcal/mol
reaction energy: 16.7 ± 0.6 kcal/mol

reactant: C=CN(C=C)C(C)CC
product: C/C=C/C.C=CNC=C
barrier: 79.9 ± 2.1 kcal/mol
reaction energy: 18.5 ± 0.6 kcal/mol

reactant: C=CN(C=C)C(C)CC
product: CC[C@H](C)[C@H]1CCC=N1
barrier: 80.3 ± 2.1 kcal/mol
reaction energy: -24.1 ± 0.6 kcal/mol

reactant: C=CN(C=C)C(C)CC
product: C=CN(C=C)C=C.CC
barrier: 113.6 ± 0.6 kcal/mol
reaction energy: 20.1 ± 0.6 kcal/mol

* * *

reactant: CC(CON)C(C)(C)N
product: C[C-](CON)C(C)(C)[NH3+]
barrier: 69.1 ± 0.6 kcal/mol
reaction energy: 66.6 ± 0.7 kcal/mol

reactant: CC(CON)C(C)(C)N
product: CC(C)=N.CCCON
barrier: 98.8 ± 0.6 kcal/mol
reaction energy: 14.6 ± 0.6 kcal/mol

* * *

reactant: CCC(C)/C(N)=C(\O)C(C)=N
product: CCC(C)C(=N)/C(O)=C(/C)N
barrier: 33.5 ± 0.8 kcal/mol
reaction energy: 0.2 ± 0.8 kcal/mol

reactant: CCC(C)/C(N)=C(\O)C(C)=N
product: CC[C@H](C)[C@@]1(N)O[C@@H]1C(C)=N
barrier: 68.4 ± 0.9 kcal/mol
reaction energy: 10.6 ± 0.8 kcal/mol

reactant: CCC(C)/C(N)=C(\O)C(C)=N
product: C.CC/C=C(/N)C(=O)C(C)=N
barrier: 74.7 ± 0.8 kcal/mol
reaction energy: 14.3 ± 0.8 kcal/mol

reactant: CCC(C)/C(N)=C(\O)C(C)=N
product: C.CCC(C)C(=N)C(O)=C=N
barrier: 87.6 ± 0.8 kcal/mol
reaction energy: 33.3 ± 0.8 kcal/mol

* * *

reactant: C=CCC1(C)OC1=S
product: C=CCC1(C)SC1=O
barrier: 17.4 ± 0.6 kcal/mol
reaction energy: -15.8 ± 0.6 kcal/mol

reactant: C=CCC1(C)OC1=S
product: C=CCC(C)=O.[C-]#[S+]
barrier: 40.7 ± 0.6 kcal/mol
reaction energy: 22.1 ± 0.6 kcal/mol

reactant: C=CCC1(C)OC1=S
product: C=CCC(=S)C(C)=O
barrier: 49.7 ± 0.6 kcal/mol
reaction energy: -17.0 ± 0.6 kcal/mol